Dissociation, calculated reaction energy (electronic energies, gas phase; products in contact)

(reaction energy; kcal/mol)
COCNC(N)Cl>>COCNC=[NH2+].[Cl-]  -10.4 ± 0.5
CN/C(Br)=N/CC(C)N>>CNC#[N+]CC(C)N.[Br-]  15.4 ± 0.7
CC(=O)OCC(=O)C([O-])N(C)C>>CC(=O)OC[C-]=O.CN(C)C=O  17.6 ± 0.8
CC(=O)C(N)[O-]>>C[C-]=O.NC=O  13.0 ± 0.4
CC(=O)C([O-])O>>C[C-]=O.O=CO  15.8 ± 0.3
O=C(CO)C([O-])C(F)(F)F>>O=CC(F)(F)F.O=[C-]CO  47.1 ± 0.7